[1,2] shift of a group: 10 computed examples (gas phase, no zero-point energy; closed-shell steps only; ±0.6 kcal/mol)

barrier, reaction energy in kcal/mol
- O=CC[N+](=O)[O-] → O=CCON=O: 65.7, +0.9
- CCOC/C(=N/C)SNC → CCOC/C(=N/C)[NH+](C)[S-]: 47.0, +17.2
- CC(=O)S(C)(=O)=O → CC(=O)OS(C)=O: 31.6, -6.0
- O=C(CB(O)O)[N+](=O)[O-] → O=NOC(=O)CB(O)O: 29.4, -11.6
- CC(C)(C)C(=O)C[N+](=O)[O-] → CC(C)(C)C(=O)CON=O: 69.0, +1.2
- CN(C)C(=O)C[N+](=O)[O-] → CN(C)C(=O)CON=O: 63.5, +1.6
- C[Si](C)(C)CC(=O)[N+](=O)[O-] → C[Si](C)(C)CC(=O)ON=O: 30.2, -10.5
- CS(=O)/C=C\CC1CC1 → CSO/C=C\CC1CC1: 62.5, +0.1
- CC(C)(C)/C=C/C[N+](=O)[O-] → CC(C)(C)/C=C/CON=O: 59.3, +2.8
- BC(C)(O)CN → C[BH2-]C(=[OH+])CN: 12.1, +7.4